Lowest calculated barriers found (gas phase, electronic energies; reactants and products apart; machine-learned potential)

**C/C(C[SiH3])=C(\F)NCO**

| product | barrier (eV) | reaction energy (eV) |
|---|---|---|
| C=O.CC(C[SiH3])C(=N)F | 1.85 ± 0.03 | +0.40 ± 0.03 |
| C/C(C[SiH3])=C(/N)F.C=O | 2.15 ± 0.03 | +0.76 ± 0.03 |
| C=C(C)/C(F)=N/CO.[SiH4] | 2.51 ± 0.03 | +0.88 ± 0.03 |
| C=N/C(F)=C(/C)C[SiH3].O | 2.57 ± 0.03 | +0.43 ± 0.03 |

**O=C(O)OCc1ccccc1**

| product | barrier (eV) | reaction energy (eV) |
|---|---|---|
| O=C=O.OCc1ccccc1 | 1.86 ± 0.02 | +0.02 ± 0.02 |
| C=C1C=CC=CC1OC(=O)O | 2.36 ± 0.02 | +1.31 ± 0.02 |
| O=C1OCC2(C=CC=CC2)O1 | 2.99 ± 0.02 | +1.14 ± 0.02 |
| C1=CCC2(C=C1)CO2.O=C=O | 3.14 ± 0.02 | +1.85 ± 0.02 |
| O=C1OC[C@@H]2C=CC=C[C@H]2O1 | 3.74 ± 0.02 | +1.49 ± 0.02 |

**C=NC(C)(N)C=C=N**

| product | barrier (eV) | reaction energy (eV) |
|---|---|---|
| C/C(N)=C\C#N.C=N | 1.57 ± 0.03 | -0.57 ± 0.02 |
| CN1[C@@H](C#N)[C@]1(C)N | 1.59 ± 0.02 | -0.50 ± 0.02 |
| C/C(N)=C/C#N.C=N | 1.63 ± 0.03 | -0.65 ± 0.02 |
| C#CN.C=NC(C)=N | 2.10 ± 0.02 | +1.24 ± 0.02 |
| C#CN.C=NC(=C)N | 2.75 ± 0.02 | +1.48 ± 0.02 |
| C=NC(C)(N)CC#N | 2.89 ± 0.02 | -1.25 ± 0.02 |
| C=NC1(C)CC(=N)N1 | 3.26 ± 0.02 | -0.66 ± 0.02 |
| C.C=NC(=N)C=C=N | 4.28 ± 0.03 | +0.46 ± 0.02 |

**NC=O.[SiH4]**

| product | barrier (eV) | reaction energy (eV) |
|---|---|---|
| NCO[SiH3] | 1.63 ± 0.01 | -1.14 ± 0.01 |
| C=O.N[SiH3] | 2.03 ± 0.01 | -0.02 ± 0.01 |
| O=CN[SiH3].[H][H] | 2.46 ± 0.01 | -0.34 ± 0.01 |
| NC(O)[SiH3] | 2.75 ± 0.01 | +0.04 ± 0.01 |